Easiest reactions found, calculated (gas phase, no zero-point energy; products apart; closed-shell steps only; ±0.7 kcal/mol)

COP(=O)(CC(C)C)OC
1. COP(O)(=CC(C)C)OC; barrier 67.1 kcal/mol, reaction energy 44.8 kcal/mol  ([1,3] hydrogen shift)
2. COP1(O)(CC(C)C)CO1; barrier 67.7 kcal/mol, reaction energy 49.0 kcal/mol
3. COP1(O)(OC)CC(C)C1; barrier 75.0 kcal/mol, reaction energy 47.7 kcal/mol
4. CO.CO/[P+]([O-])=C\C(C)C; barrier 78.6 kcal/mol, reaction energy 70.8 kcal/mol  (loss of methanol)
5. COP1(O)(OC)CC1(C)C; barrier 79.8 kcal/mol, reaction energy 61.7 kcal/mol
6. C=CC.C=P(O)(OC)OC; barrier 81.2 kcal/mol, reaction energy 66.0 kcal/mol  (loss of propene)
7. CO[PH]1(OC)CC(C)CO1; barrier 119.9 kcal/mol, reaction energy 49.1 kcal/mol

O=C1N2[C@@H](Cl)[C@]12O
1. O=C=NC(Cl)[C]O; barrier 11.0 kcal/mol, reaction energy 5.1 kcal/mol
2. Cl.O=C1C=NC1=O; barrier 15.1 kcal/mol, reaction energy -11.0 kcal/mol  (loss of hydrogen chloride)
3. O=C1C(O)=NC1Cl; barrier 26.5 kcal/mol, reaction energy -24.2 kcal/mol
4. O=C=N/C(O)=C/Cl; barrier 28.6 kcal/mol, reaction energy -45.0 kcal/mol